Calculated reactions, lowest barriers found (gas phase, electronic energies; products apart; ±0.4 kcal/mol)

**COC1=C(OC)OC1**

| product | barrier (kcal/mol) | reaction energy (kcal/mol) |
|---|---|---|
| C=C(OC)C(=O)OC | 22.2 | -50.8 |
| C=[O+][C-]1COC1OC | 58.9 | +39.2 |
| C=O.COC#COC | 70.4 | +38.6 |